Calculated relative energies of isomers, kcal/mol (gas phase, electronic energies; best shapes found; ±0.7 kcal/mol)

| isomer | energy |
|---|---|
| C[C@@]1(N)C[C@](N)(F)CO1 | 0.0 |
| C[C@H](N)C[C@](N)(F)C=O | 10.0 |
| C[C@H]1C[C@](N)(F)CON1 | 36.0 |
| C/C=C/C(N)(F)CON | 55.6 |
| C=CCC(N)(F)CON | 57.4 |

---

| isomer | energy |
|---|---|
| N=C1CCC(Br)=C(F)CC1Br | 0.0 |
| C[C@@]1(N)C=C(Br)C(F)=C[C@H]1Br | 1.1 |
| N[C@@H]1CC=C(Br)C(F)=C[C@H]1Br | 4.7 |
| N[C@]12C[C@H]1C(Br)=C(F)C[C@H]2Br | 5.7 |

---

| isomer | energy |
|---|---|
| C/C(=C/C(=O)C(C)C)CF | 0.0 |
| CC1(CF)CC(=O)C1(C)C | 2.8 |
| C=C(CF)CC(=O)C(C)C | 3.6 |
| CC(C)C1C/C(=C\F)CO1 | 10.2 |
| CC(C)C(=O)C[C@H]1C[C@H]1F | 11.7 |

---

| isomer | energy |
|---|---|
| CC(=O)O[C@@H]1CC(N)=C[C@H]1C | 0.0 |
| CC(=O)O[C@H](C)[C@H](C)C#CN | 34.5 |
| CC1=C=C(N)[C@@](C)(O)O[C@@H]1C | 55.2 |
| C=C(O)O[C@H](C)[C@H](C)C#CN | 61.9 |